Calculated reaction energies (electronic energies, gas phase; products apart; closed-shell steps only; machine-learned potential, ±0.6 kcal/mol)

reactant: C=C(OC(C)/[N:2]=N\C)[SH:1]
product: C=C(OC(C)/[NH+:2]=N\C)[S-:1]
bonds: broken S1–H3; formed N2–H3
reaction energy: 14.9 kcal/mol

reactant: C[CH:3](/N=[N:4]\C)[O:2]C(S)=[CH2:1]
product: C/[CH:3]=N/[N:4](C)[CH2:1]C(S)=[O:2]
bonds: broken O2–C3; formed C1–N4
reaction energy: -31.1 kcal/mol

reactant: C=[C:1]([SH:2])[O:3]C(C)/N=N\C
product: C/N=N\C(C)[OH:3].C=[C:1]=[S:2]
bonds: broken C1–O3, S2–H4; formed O3–H4
reaction energy: 15.7 kcal/mol

reactant: C/N=N\C(C)OC(=[CH2:1])[SH:2]
product: C/N=N\C(C)OC([CH3:1])=[S:2]
bonds: broken S2–H3; formed C1–H3
reaction energy: -16.8 kcal/mol

* * *

reactant: C[O:3][C:2]1([O-])C=C(c2ccco2)C(=O)C=[CH:1]1
product: C[O:3][CH:1]1C=C([O-])C(c2ccco2)=C[C:2]1=O
bonds: broken C2–O3; formed C1–O3
reaction energy: -2.9 kcal/mol

* * *

reactant: C=C1C(=C)[C:2]([CH3:3])=[N:1]1
product: C=C1C(=C)[CH:2]2[N:1]1[CH2:3]2
bonds: broken C3–H4; formed N1–C3, C2–H4
reaction energy: 21.4 kcal/mol

reactant: C=C1C(=C)[N:1]=C1[CH3:2]
product: C=C1C(=C)[NH:1]C1=[CH2:2]
bonds: broken C2–H3; formed N1–H3
reaction energy: 3.4 kcal/mol

reactant: C=C1[N:1]=C([CH3:2])[C:3]1=[CH2:4]
product: C=C1[N:1]2C(=[CH2:2])[C:3]12[CH3:4]
bonds: broken C2–H5; formed N1–C3, C4–H5
reaction energy: 36.9 kcal/mol

reactant: C=C1C(C)=[N:3][C:2]1=[CH2:1]
product: C=C(C(C)=[NH:3])[C:2]#[CH:1]
bonds: broken C1–H4, C2–N3; formed N3–H4
reaction energy: 2.7 kcal/mol

* * *

reactant: OC/[CH:4]=C/[CH2:3][O:2][NH2:1]
product: OC[CH2:4]C=[CH2:3].[NH:1]=[O:2]
bonds: broken N1–H5, O2–C3; formed C4–H5
reaction energy: 22.9 kcal/mol

reactant: OC/C=C/[CH2:3][O:2][NH2:1]
product: OC/C=C/[CH:3]=[O:2].[NH3:1]
bonds: broken N1–O2, C3–H4; formed N1–H4
reaction energy: -36.5 kcal/mol

reactant: NOC/C=[CH:1]/[CH2:2][OH:3]
product: NOCC=[C:1]=[CH2:2].[OH2:3]
bonds: broken C1–H4, C2–O3; formed O3–H4
reaction energy: 22.1 kcal/mol

reactant: NO[CH2:1]/C=C/[CH2:2][OH:3]
product: NO/[CH:1]=C/C=[CH2:2].[OH2:3]
bonds: broken C1–H4, C2–O3; formed O3–H4
reaction energy: 4.6 kcal/mol

* * *

reactant: C[C@H](O)[C@H:1]([C@@H](C)[SH:3])[SiH3:2]
product: C[C@H](O)[CH2:1][C@@H](C)[S:3][SiH3:2]
bonds: broken C1–Si2, S3–H4; formed C1–H4, Si2–S3
reaction energy: -17.5 kcal/mol

* * *

reactant: CC(C)[C:1]1([F:2])C(=N)N=CN1[CH3:3]
product: CC(C)[C-:1]1C(=N)N=C[N+]1=[CH2:3].[FH:2]
bonds: broken C1–F2, C3–H4; formed F2–H4
reaction energy: 40.4 kcal/mol

reactant: CC(C)[C:1]1(F)C(=[NH:2])N=C[N:3]1C
product: CC(C)[C:1]1(F)/C(=N\C=[N:3]\C)[NH:2]1
bonds: broken C1–N3; formed C1–N2
reaction energy: 45.8 kcal/mol

reactant: CC(C)C1(F)N(C)C=[N:3][C:1]1=[NH:2]
product: CC(C)C(F)(N(C)C=[NH:3])[C:1]#[N:2]
bonds: broken C1–N3, N2–H4; formed N3–H4
reaction energy: 11.0 kcal/mol

reactant: CC(C)C1(F)C(=N)N=[CH:1]N1[CH3:2]
product: CC(C)C1(F)C(=N)[N-][CH2:1][N+]1=[CH2:2]
bonds: broken C2–H3; formed C1–H3
reaction energy: 51.2 kcal/mol

reactant: CC(C)C1(F)C(=N)N=[CH:1][N:2]1C
product: CC(C)C(F)(C(=N)[N+]#[C-:1])[NH:2]C
bonds: broken C1–N2, C1–H3; formed N2–H3
reaction energy: 30.0 kcal/mol